Addition, calculated (gas phase, electronic energies; relative to separate molecules; closed-shell steps only; from a machine-learned potential)

(reaction energy; kJ/mol)
C=N.C=[N+](C)[O-] → C=[NH+]CN(C)[O-]: 71 ± 9
COC=N.NO → COC(N)NO: -47 ± 2
C#CCC=N.CS → C#CCCNSC: -37 ± 2
C=N.c1ccncc1 → N=CC1C=CCN=C1: 26 ± 2
C=COC.CC#CC=N → COCCC(C)=C=C=N: -64 ± 3
CCO.N=CC(F)(F)F → CCOC(N)C(F)(F)F: -87 ± 3